Hydrogen shift, calculated barrier and reaction energy (gas phase, electronic energies; closed-shell steps only)

barrier, reaction energy in kcal/mol
CC(=O)[BH-]1C2C(=S)C[S+]12 → CC(=O)B1C2C([S-])C[S+]12: 52.6 ± 0.6, 51.2 ± 0.7
SCOC1=CCNC=C1 → SCOC1=C[CH-][NH+]=CC1: 54.1 ± 0.7, 22.5 ± 0.6
C1=NC=NSCC1 → C1=C[N-]C=N[SH+]C1: 57.5 ± 0.5, 28.9 ± 0.5
FC1=C2C(=S)COC12 → F[C@H]1C2=C([S-])C=[O+][C@@H]21: 59.7 ± 0.6, 3.6 ± 2.1
CC1ON=C(N)CS1 → CC1[OH+][N-]C(N)=CS1: 59.7 ± 0.6, 55.8 ± 0.6
CC(C)C(=O)C1CSC1 → CC(C)C([O-])=C1C[SH+]C1: 69.7 ± 0.7, 66.4 ± 0.6
C1=N[SiH2]COC1 → C1=N[SiH-]C[OH+]C1: 71.0 ± 0.4, 69.7 ± 0.4
CC1C(=C=N)CNN1C → CC1C([C-]=N)=CN[NH+]1C: 71.8 ± 0.6, 66.6 ± 0.6
C[C@H](Cl)[C@@H]1COCCN1 → C[C@H](Cl)[C@@H]1CO[CH-]C[NH2+]1: 78.9 ± 0.6, 71.5 ± 0.6
CCC(=O)C1=CCC(F)O1 → CC/C([O-])=C1/C=CC(F)[OH+]1: 84.7 ± 0.7, 66.1 ± 0.7
CCC[C@H]1C[C@@H](CC)O1 → CCC[C@H]1[CH-][C@@H](CC)[OH+]1: 86.8 ± 0.4, 82.6 ± 0.4
CCCC1(COC)CCO1 → CCCC1(COC)[CH-]C[OH+]1: 94.3 ± 0.4, 89.9 ± 0.4